[R]C=C=C with hydrogen bromide (addition): calculated barriers against R (gas phase, electronic energies; relative to separate molecules; lowest routes found)

R = methoxy: Br.C=C=COC → C=CC(Br)OC

| R | barrier (kcal/mol) | reaction energy (kcal/mol) |
|---|---|---|
| dimethylamino | -1 ± 1 | -36 ± 1 |
| methoxy | 15 ± 1 | -34 ± 1 |
| acetoxy | 20 ± 1 | -34 ± 1 |
| trifluoromethoxy | 21 ± 1 | -33 ± 1 |
| allyl | 29 ± 1 | -32 ± 1 |
| ethyl | 32 ± 1 | -32 ± 1 |
| carboxymethyl | 35 ± 2 | -32 ± 1 |
| trimethylsilyl | 37 ± 1 | -28 ± 1 |